Substituent effects on [R]C=CC with formic acid (addition), computed (gas phase, electronic energies; relative to separate molecules; lowest routes found; machine-learned potential)

R = fluoromethyl: C/C=C/CF.O=CO → CC(CCF)OC=O

R,barrier / kcal/mol,reaction energy / kcal/mol
trimethylsilyl,28.0 ± 0.7,-16.4 ± 0.7
H,32.1 ± 0.3,-19.2 ± 0.2
fluoromethyl,32.6 ± 0.6,-17.9 ± 0.6
isopropyl,33.4 ± 0.4,-17.1 ± 0.4
2-furyl,36.1 ± 0.5,-13.7 ± 0.4